Isomers by computed energy, eV (gas phase, electronic energies; best shapes found; machine-learned potential)

C=C(CCOC)S[O-]  0.00
C=C(CC[O-])S(C)=O  0.56 ± 0.02
C=C(CCO)S(=C)[O-]  0.58 ± 0.02
C=C([CH-]CO)S(C)=O  0.77 ± 0.02
C/S([O-])=C1/CCOC1  0.81 ± 0.03
C/S([O-])=C1\CCOC1  0.84 ± 0.03
[CH-]=C(CCO)S(C)=O  1.04 ± 0.02

---

O=C=C=CC1=NS1  0.00
[O+]#CC1=NC([S-])=C1  0.92 ± 0.09
O=C=C1C=C2SN12  2.00 ± 0.02

---

O=CCCC(Cl)Cc1ccccc1  0.00
O/C=C/CC(Cl)Cc1ccccc1  0.37 ± 0.04
O[C@@H]1CC[C@@H](Cl)C=C2C=CC=C[C@@H]21  0.91 ± 0.04

---

C/C([O-])=C\C(=O)CCC#N  0.00
CC(=O)C/C([O-])=C/CC#N  0.59 ± 0.03
CC(O)=C=C([O-])CCC#N  1.91 ± 0.03

---

CC(=O)OCCC[SiH2]Cl  0.00
C[C@@H]1OCC[C@H](Cl)[SiH2]O1  0.70 ± 0.03
CC(=O)OCCC([SiH3])Cl  1.72 ± 0.03
C=C(O)OCCC([SiH3])Cl  2.86 ± 0.03

---

CC(=O)CCC(Cl)CC(=O)O  0.00
C/C(O)=C/CC(Cl)CC(=O)O  0.44 ± 0.03
C=C(O)CCC(Cl)CC(=O)O  0.53 ± 0.03
CC1=CCC(Cl)CC(O)(O)O1  0.85 ± 0.03